Computed reactant, transition state and product (gas phase, no zero-point energy; from a machine-learned potential, ±1.8 kJ/mol)

N#CCSCCl → C=C=N.S=CCl

Start (Å)
C -1.132 -0.712 -0.677
S 0.265 0.154 -1.371
C 0.897 0.903 0.152
Cl -2.382 0.367 0.003
C 1.205 -0.106 1.160
N 1.392 -0.940 1.938
H -1.583 -1.280 -1.483
H -0.816 -1.376 0.123
H 0.162 1.601 0.549
H 1.795 1.449 -0.121

Saddle point (Å), 232 kJ/mol above the start
C -1.301 -0.658 -0.615
S -0.352 0.416 -1.421
C 1.317 1.050 0.104
Cl -2.753 -0.159 0.248
C 1.025 0.054 0.974
N 0.416 -0.880 1.414
H -1.352 -1.696 -0.919
H -0.411 -1.051 0.642
H 1.033 2.055 0.377
H 2.181 0.930 -0.534

Product (Å), +176 kJ/mol from the start
C -1.773 -0.679 -1.122
S -0.747 0.346 -1.791
C 1.724 1.157 0.457
Cl -3.097 -0.235 -0.096
C 1.102 0.126 0.977
N 0.588 -0.828 1.544
H -1.729 -1.755 -1.241
H -0.214 -1.233 1.066
H 1.396 2.155 0.697
H 2.551 1.005 -0.217

Changing bonds at start, saddle and product (Å; atoms numbered as listed): C1–H8 1.09, 1.59, 2.74; S2–C3 1.81, 2.35, 3.44; N6–H8 2.89, 1.14, 1.02